Easiest reactions found, calculated (gas phase, no zero-point energy; relative to separate molecules; products apart, ions in contact; closed-shell steps only)

Start: C=C/C=C\C(Cl)=C=S
- S=C1CC=CC=C1Cl: barrier 13 ± 1 kcal/mol; ΔE = -32 ± 1 kcal/mol  (ring closure (ring of 6))
- C=CC1C=C(Cl)C1=S: barrier 32 ± 1 kcal/mol; ΔE = 0 ± 1 kcal/mol  (ring closure (ring of 4))
- Cl[C@@]12[C]S[C@@H](C=C1)C2: barrier 42 ± 1 kcal/mol; ΔE = 15 ± 1 kcal/mol
Start: C=N[C@@H]1COC[C@@H]1NC
- CN1CN[C@@H]2COC[C@@H]21: barrier 46 ± 1 kcal/mol; ΔE = -14 ± 1 kcal/mol
- C=NC1COC[C-]1[NH2+]C: barrier 77 ± 1 kcal/mol; ΔE = 50 ± 1 kcal/mol  ([1,2] hydrogen shift)
Start: C=C(N)CO.C[S+]=C=C(N)[O-]
- C=C(N)COC(SC)C(N)=O: barrier 10 ± 1 kcal/mol; ΔE = -57 ± 1 kcal/mol  (addition)
- C/[S+]=C/C(N)=O.C=C([NH-])CO: barrier 20 ± 2 kcal/mol; ΔE = -3 ± 2 kcal/mol  (hydrogen transfer between molecules)
Start: C/C=C1/OCCOC1=C=S
- C=CC1=C(C=S)OCCO1: barrier 23 ± 1 kcal/mol; ΔE = -17 ± 1 kcal/mol  ([1,5] hydrogen shift)
- CC1C(=S)C2=C1OCCO2: barrier 23 ± 1 kcal/mol; ΔE = -10 ± 1 kcal/mol  (ring closure (ring of 4))
- C=CO/C(=C/C)C(=O)C=S: barrier 61 ± 1 kcal/mol; ΔE = -5 ± 1 kcal/mol
- S=C1CCC2=C1OCCO2: barrier 65 ± 1 kcal/mol; ΔE = -39 ± 1 kcal/mol
- [C]1SCC=C2OCCOC12: barrier 67 ± 2 kcal/mol; ΔE = 19 ± 1 kcal/mol
Start: N#CC[C@@H](F)[C@]1(N)NC[SiH2]1
- N#CC/C=C(/N)NC[SiH2]F: barrier 34 ± 1 kcal/mol; ΔE = -51 ± 1 kcal/mol
- N#CCC(F)/C(N)=[NH+]/C[SiH2-]: barrier 41 ± 1 kcal/mol; ΔE = 31 ± 1 kcal/mol  (ring opening)
- N#CCC(F)C(=N)[SiH2]CN: barrier 52 ± 1 kcal/mol; ΔE = -5 ± 1 kcal/mol
- N.N#CCC(F)C1=NC[SiH2]1: barrier 61 ± 1 kcal/mol; ΔE = 12 ± 1 kcal/mol  (loss of ammonia)
- N=C1C[C@@H](F)[C@@]2(N)[SiH2]CN12: barrier 66 ± 1 kcal/mol; ΔE = -6 ± 1 kcal/mol
Start: CCOC1(Cl)CCC=C1C
- CC1=C(Cl)CCC1.CC=O: barrier 54 ± 1 kcal/mol; ΔE = 10 ± 1 kcal/mol  (loss of acetaldehyde)
- CCOC1=C(C)CC(Cl)C1: barrier 65 ± 1 kcal/mol; ΔE = 4 ± 1 kcal/mol
- C=C.CC1=CCCC1(O)Cl: barrier 67 ± 1 kcal/mol; ΔE = 19 ± 1 kcal/mol  (loss of ethylene)
- CC1=C(Cl)CC=C1.CCO: barrier 69 ± 1 kcal/mol; ΔE = 19 ± 1 kcal/mol  (loss of ethanol)
- C[C@@H]1[C@H]2CCO[C@]1(Cl)CC2: barrier 117 ± 1 kcal/mol; ΔE = -10 ± 1 kcal/mol
Start: C1CN1N1CS1
- S/C=N/N1CC1: barrier 36 ± 2 kcal/mol; ΔE = -20 ± 1 kcal/mol
- S=CNN1CC1: barrier 43 ± 1 kcal/mol; ΔE = -23 ± 1 kcal/mol
- [CH-]1SN1[NH+]1CC1: barrier 62 ± 1 kcal/mol; ΔE = 58 ± 1 kcal/mol  ([1,3] hydrogen shift)
- SCN1C2CN21: barrier 68 ± 1 kcal/mol; ΔE = 4 ± 1 kcal/mol
Start: C/N=C(\Cl)NN.OC#CCCS
- CN(/C(=C/O)CCS)/C(Cl)=N\N: barrier 41 ± 1 kcal/mol; ΔE = -36 ± 1 kcal/mol  (addition)